Easiest reactions found, calculated (electronic energies, gas phase; products apart; ±2 kJ/mol)

# CC(Cl)P(S)ON
* CC(Cl)P=S.NO, ΔE +116 kJ/mol   barrier 163 kJ/mol
* CC(ON)P(S)Cl, ΔE +2 kJ/mol   barrier 220 kJ/mol
* C=CP(S)ON.Cl, ΔE +80 kJ/mol   barrier 256 kJ/mol  (loss of hydrogen chloride)